Addition, calculated barrier and reaction energy (gas phase, no zero-point energy; relative to separate molecules; closed-shell steps only; machine-learned potential)

barrier, reaction energy in kJ/mol
CC1C=N1.ClCOc1cnn[nH]1>>CC1=NC1N1NC=C(OCCl)N1  213 ± 4  83 ± 4
C=C=C(N)N=N.CC(O)PN>>C=C(OC(C)PN)/C(N)=N/N  284 ± 3  -188 ± 3
CC1C=N1.ClCOc1cnn[nH]1>>CC1=CN1[C@@H]1N=NN[C@H]1OCCl  251 ± 4  108 ± 4
BrC1=NOCC1.CC(F)=S>>CC(F)SN1OCC=C1Br  172 ± 3  37 ± 3
C=C1CCPO1.NCC1=CC1=O>>C=C1CCP(OC2C=C2CN)O1  224 ± 4  -120 ± 4
C=CC(C)ON.O=C(Cl)CF>>CC(CCO/C(Cl)=C/F)ON  188 ± 3  16 ± 3
C=NC1=C(Br)C1.CC(S)/C=C\F>>C/C(S)=C\C(F)CNC1=C(Br)C1  139 ± 4  -115 ± 4
CCC#CN.CC[C@@H]1C[C@H]1O>>CC/C=C(\N)O[C@@H]1C[C@H]1CC  183 ± 3  -147 ± 3
C=C=C(Br)CN.CCc1cnoc1>>C=C[C@@](Br)(CN)[C@@H](C)c1cnoc1  395 ± 4  -150 ± 4
COn1[nH]nc(C)n(C)o1.N#C/N=C(\Cl)Br>>COn1[nH]nc(CC(Cl)(Br)NC#N)n(C)o1  356 ± 5  -99 ± 5
C=C(C=O)NP.CC1(N)C=NC1>>C[C@@]1(N)C=N[C@@H]1[C@](C)(C=O)NP  174 ± 4  -73 ± 4
CC1=C(F)NC1.CNC(F)N=O>>CN[C@@H](F)NO[C@@]1(F)NC=C1C  111 ± 4  -135 ± 4
C=COC1CO1.ClC1=CCC1>>C[C@@H](O[C@@H]1CO1)[C@@H]1CC=C1Cl  150 ± 3  -111 ± 3
C=C1CPCO1.C=C[C@H]1[C@H]2C[C@@H]12>>C=C1CP(CC[C@H]2[C@H]3C[C@@H]23)CO1  281 ± 4  -120 ± 4
CN1PC1=C=S.CSc1csnc1C>>CSC1(P2C(=C=S)N2C)CSN=C1C  151 ± 4  -39 ± 4
C=COC1CO1.ClC1=CCC1>>C[C@@H](O[C@H]1CO1)[C@]1(Cl)C=CC1  180 ± 3  -104 ± 3
CC(F)C(=N)S.CCSCCS>>CCSCCSN[C@@H](S)[C@@H](C)F  265 ± 9  -19 ± 4
CCC(Cl)=C=O.NC(N)(N)CO>>CCC(Cl)C(=O)NC(N)(N)CO  142 ± 4  -200 ± 4
BrC1=NOCC1.CC(F)=S>>C=C(F)SC1(Br)CCON1  120 ± 3  5 ± 3
C=NC(C)(O)N1OO1.O=C(Cl)CF>>CC(O)(NCO/C(Cl)=C/F)N1OO1  145 ± 4  33 ± 4
O=C1NCC1Cl.S=C=NCCCl>>O[C@@]1(C(=S)/N=C\CCl)NC[C@H]1Cl  227 ± 4  50 ± 4
F/C=C(/F)CCl.S=CCCl>>F/C(=C\Cl)C(F)SCCCl  97 ± 3  -112 ± 3
C=C(N)C(S)Cl.CC(=O)C(Cl)Br>>C=C(N)[C@@H](Cl)S[C@@](C)(O)[C@H](Cl)Br  157 ± 4  -50 ± 4
FC12CN1N2.O=C=CN1CS1>>O/C(=C/N1CS1)N1N2CC21F  93 ± 3  -94 ± 3
C=C(N)C(S)Cl.CC(=O)C(Cl)Br>>C[C@@H](OCC(=N)[C@H](S)Cl)[C@@H](Cl)Br  223 ± 4  -13 ± 4